Calculated reaction path (gas phase, electronic energies; ±0.8 kcal/mol)

C=[O+]C.CC(=O)OC(=O)CCCl → CC#[O+].COCOC(=O)CCCl

Reactant (Å):
C 1.4 -1.0 -2.0
C 0.7 -0.1 -1.1
O -0.4 0.4 -1.2
O 1.5 0.3 -0.0
C 1.0 0.8 1.2
O -0.1 0.6 1.5
C 2.0 1.6 1.9
C 1.7 -2.3 -1.3
Cl 0.2 -3.0 -0.5
H 0.7 -1.2 -2.8
H 2.3 -0.6 -2.3
H 2.4 2.4 1.3
H 1.6 2.0 2.8
H 2.9 0.9 2.1
H 2.4 -2.2 -0.4
H 2.0 -3.1 -1.9
C -2.4 -0.5 -0.2
O -3.2 0.4 -0.3
C -3.2 1.5 0.7
H -2.4 -1.3 -1.0
H -1.7 -0.6 0.6
H -2.5 1.3 1.4
H -4.2 1.5 1.1
H -3.0 2.4 0.1

Transition state (Å), 13.2 kcal/mol above it:
C 1.3 -0.8 -1.9
C 0.3 -0.4 -0.8
O -0.9 -0.5 -1.2
O 0.8 -0.0 0.3
C 0.5 0.7 2.0
O -0.4 0.3 2.6
C 1.7 1.5 2.0
C 1.9 -2.2 -1.5
Cl 0.6 -3.4 -1.2
H 0.7 -0.9 -2.8
H 2.1 -0.1 -1.9
H 1.6 2.3 1.2
H 1.8 2.0 3.0
H 2.5 0.9 1.8
H 2.5 -2.1 -0.6
H 2.5 -2.6 -2.3
C -2.1 -0.6 -0.2
O -3.0 0.4 -0.5
C -2.7 1.7 0.1
H -2.5 -1.5 -0.4
H -1.6 -0.5 0.8
H -2.6 1.6 1.2
H -3.5 2.3 -0.1
H -1.8 2.1 -0.3

Product (Å), at +4.2 kcal/mol:
C 0.7 -0.7 -1.8
C -0.2 -0.2 -0.7
O -1.4 0.1 -1.2
O 0.0 -0.2 0.5
C 0.4 -1.7 2.2
O -0.5 -2.4 2.1
C 1.6 -0.9 2.6
C 2.0 -1.2 -1.3
Cl 1.8 -2.8 -0.3
H 0.2 -1.5 -2.4
H 0.9 0.1 -2.5
H 1.3 0.1 2.6
H 1.8 -1.2 3.7
H 2.4 -1.2 2.0
H 2.5 -0.5 -0.6
H 2.7 -1.5 -2.1
C -2.4 0.7 -0.4
O -2.8 1.9 -0.9
C -1.8 2.9 -0.6
H -3.3 0.1 -0.5
H -2.0 0.7 0.6
H -1.6 3.0 0.5
H -2.2 3.9 -0.9
H -0.9 2.8 -1.1

Changing bonds at start, saddle and product (Å; atoms numbered as listed): O4–C5 1.40, 1.91, 2.37; O3–C17 2.34, 1.49, 1.47